Calculated reaction energies (gas phase, electronic energies; products apart)

**NCC1=NOPCC1**
- N=C(CN)CCP=O: ΔE = -112 ± 2 kJ/mol
- C=C(CN)N=O.C=P: ΔE = 271 ± 9 kJ/mol  (retro-[4+2] cycloaddition)
- NCC(CC=P)N=O: ΔE = 182 ± 2 kJ/mol

**C/N=C(\C)C(=O)S**
- C/N=C(\C)C(O)=S: ΔE = 3 ± 2 kJ/mol  ([1,3] hydrogen shift)
- C=NC(C)=C=O.S: ΔE = 162 ± 2 kJ/mol  (loss of hydrogen sulfide)
- C=N/C(C)=C(/O)S: ΔE = 71 ± 2 kJ/mol  ([1,5] hydrogen shift)

**C=CC1(C)C=CCC=C1O**
- C[C@H]1[C@@]2(C)C=CC=C[C@@]12O: ΔE = -1 ± 2 kJ/mol
- C=CC1(C)C=CCCC1=O: ΔE = -39 ± 2 kJ/mol  ([1,3] hydrogen shift)
- C[C@]12C=CC[C@H](CC1)C2=O: ΔE = -100 ± 2 kJ/mol
- C#C.CC1=CCCC=C1O: ΔE = 157 ± 2 kJ/mol  (loss of acetylene)
- C=C[C@]1(C)C[C@H]2C[C@H]2C1=O: ΔE = 2 ± 2 kJ/mol

**C=C=C(C(C)C)N(N)C=N**
- C#N.C=C/C(=N/N)C(C)C: ΔE = -25 ± 3 kJ/mol  (loss of hydrogen cyanide)

**CNC(F)(F)OC**
- C/N=C(\F)OC.F: ΔE = 62 ± 2 kJ/mol  (loss of hydrogen fluoride)
- C/N=C(/F)OC.F: ΔE = 80 ± 2 kJ/mol  (loss of hydrogen fluoride)
- CNC1(F)CO1.F: ΔE = 130 ± 2 kJ/mol  (loss of hydrogen fluoride)
- CN=C(F)F.CO: ΔE = 113 ± 2 kJ/mol  (loss of methanol)
- C[NH+](C)C([O-])(F)F: ΔE = 10 ± 2 kJ/mol  ([1,3] shift of a group)
- CF.CNC(=O)F: ΔE = -7 ± 2 kJ/mol  (loss of fluoromethane)
- CF.COC(=N)F: ΔE = 87 ± 2 kJ/mol  (loss of fluoromethane)
- C=NC(F)(F)OC.[H][H]: ΔE = 156 ± 2 kJ/mol  (loss of hydrogen)
- COC(C)(F)NF: ΔE = 209 ± 2 kJ/mol

**CC1=C2C(=S)BCC12**
- C=C1C2=C(S)BCC12: ΔE = 8 ± 2 kJ/mol  ([1,5] hydrogen shift)
- CC1=C(C#[S+])[BH2-]C=C1: ΔE = -142 ± 2 kJ/mol
- BCC1C(=C)C1=C=S: ΔE = 43 ± 2 kJ/mol
- C=CC1=CCBC1=S: ΔE = -190 ± 2 kJ/mol
- CC1C#CSBC=C1: ΔE = -135 ± 2 kJ/mol

**C=CC(=C\C)/C(N)=C\C**
- C=C/C(N)=C(/C=C)CC: ΔE = -5 ± 3 kJ/mol  ([1,5] hydrogen shift)
- C=C[C@]1(N)/C(=C/C)[C@@H]1C: ΔE = 96 ± 3 kJ/mol
- C=CC1(/C(N)=C\C)CC1: ΔE = 44 ± 3 kJ/mol
- C=CC(C=C)=C(N)CC: ΔE = -7 ± 3 kJ/mol  ([1,5] hydrogen shift)

**COC1(C)B(C)ON1C**
- C/N=C(/C)OC.CB=O: ΔE = -199 ± 3 kJ/mol  (retro-[2+2] cycloaddition)
- C/N=C(\C)OC.CB=O: ΔE = -216 ± 3 kJ/mol  (retro-[2+2] cycloaddition)
- CB(ON(C)C)C(C)=O: ΔE = -84 ± 3 kJ/mol
- C=BON(C)C(C)OC: ΔE = 125 ± 3 kJ/mol